Loss of methylamine, calculated barrier (electronic energies, gas phase; closed-shell steps only; machine-learned potential, ±0.6 kcal/mol)

(barrier; kcal/mol)
C[C@@H]1CC[C@@](O)(CN)C1>>CC1CCC(=O)C1.CN  89.8
CNC1N=CCS1>>CN.c1cscn1  46.8
C=C(O)CN>>C=C=O.CN  89.3
CCC(=O)C(O)(CC)CN>>CCC(=O)C(=O)CC.CN  100.2
CN(C)/C=C(\O)CN>>CN.CN(C)C=C=O  110.6
C/C=C1\CCC(NC)C1>>C/C=C1/C=CCC1.CN  63.9
CC#CC(O)NC>>CC#CC=O.CN  39.1